Computed reactions and barriers (gas phase, no zero-point energy; reactants and products apart; closed-shell steps only; from a machine-learned potential)

reactant: C[C:1](CO)([OH:2])[SH:3]
product: C[C:1](CO)=[S:3].[OH2:2]
bonds: broken C1–O2, S3–H4; formed O2–H4
barrier: 35.9 ± 0.4 kcal/mol
reaction energy: +11.6 ± 0.4 kcal/mol

reactant: C[C:1](CO)([OH:2])[SH:3]
product: C[C:1](CO)=[O:2].[SH2:3]
bonds: broken C1–S3, O2–H4; formed S3–H4
barrier: 44.9 ± 0.4 kcal/mol
reaction energy: +8.8 ± 0.4 kcal/mol

reactant: OC[C:2](S)([CH3:1])[OH:3]
product: OC[C:2](S)=[CH2:1].[OH2:3]
bonds: broken C1–H4, C2–O3; formed O3–H4
barrier: 73.6 ± 0.4 kcal/mol
reaction energy: +17.8 ± 0.4 kcal/mol

reactant: OC[C:2](O)([CH3:1])[SH:3]
product: OC[C:2](O)=[S:3].[CH4:1]
bonds: broken C1–C2, S3–H4; formed C1–H4
barrier: 90.8 ± 2.0 kcal/mol
reaction energy: +10.1 ± 0.4 kcal/mol

reactant: CC(O)(S)[CH2:1][OH:2]
product: CC(O)(S)[CH:1]=[O:2].[H:3][H:4]
bonds: broken C1–H3, O2–H4; formed H3–H4
barrier: 95.8 ± 0.4 kcal/mol
reaction energy: +25.9 ± 0.4 kcal/mol

reactant: CN(C[CH3:1])B1C[O:2][CH2:3]1
product: CN1C[CH2:1][CH2:3]B1C[OH:2]
bonds: broken C1–H4, O2–C3; formed C1–C3, O2–H4
barrier: 100.6 ± 0.6 kcal/mol
reaction energy: -30.5 ± 0.6 kcal/mol

reactant: CC[C@:1](CN)([SH:2])[C@@H:3](C)N
product: CC/[C:1](CN)=[C:3](/C)N.[SH2:2]
bonds: broken C1–S2, C3–H4; formed S2–H4
barrier: 66.2 ± 0.7 kcal/mol
reaction energy: +16.0 ± 0.6 kcal/mol

reactant: CC[C@:1](CN)([SH:2])[C@@H:3](C)N
product: CC[C:1](CN)=[S:2].C[CH2:3]N
bonds: broken C1–C3, S2–H4; formed C3–H4
barrier: 67.5 ± 0.6 kcal/mol
reaction energy: +19.3 ± 0.6 kcal/mol

reactant: CC[C@:1]([C@H](C)N)([SH:2])[CH2:3]N
product: CC[C:1](C(C)N)=[S:2].N[CH3:3]
bonds: broken C1–C3, S2–H4; formed C3–H4
barrier: 80.5 ± 0.6 kcal/mol
reaction energy: +19.3 ± 0.7 kcal/mol

reactant: C[C@@H](N)[C@:2](CN)([CH2:1]C)[SH:3]
product: CC(N)[C:2](CN)=[S:3].C[CH3:1]
bonds: broken C1–C2, S3–H4; formed C1–H4
barrier: 86.7 ± 2.1 kcal/mol
reaction energy: +18.4 ± 0.6 kcal/mol

reactant: CC[C@@:1](S)(CN)[C@@H:2](C)[NH2:3]
product: CC[CH:1](S)CN.C[CH:2]=[NH:3]
bonds: broken C1–C2, N3–H4; formed C1–H4
barrier: 87.2 ± 2.1 kcal/mol
reaction energy: +18.1 ± 0.6 kcal/mol

reactant: NOC1O[C:4]1=[CH2:3].OCC(N=[CH2:1])=[CH2:2]
product: NO[C@@H]1O[C@@:4]12[CH2:1]N=C(CO)[CH2:2][CH2:3]2
bonds: formed C1–C4, C2–C3
barrier: 22.7 ± 0.9 kcal/mol
reaction energy: -59.3 ± 0.8 kcal/mol

reactant: CN[CH:1](N)/N=C(/C)N=[NH:2]
product: CN/[C:1](N)=N\C(C)=N/[NH2:2]
bonds: broken C1–H3; formed N2–H3
barrier: 26.8 ± 0.7 kcal/mol
reaction energy: -29.7 ± 0.6 kcal/mol

reactant: CNC(SC=[CH2:1])=[C:2]=O
product: CNC1=[C:2]([O-])[CH2:1]C=[S+]1
bonds: formed C1–C2
barrier: 23.1 ± 0.6 kcal/mol
reaction energy: -5.0 ± 0.6 kcal/mol

reactant: C[NH:4]C(S[CH:2]=[CH2:1])=[C:3]=O
product: C/[N:4]=C1\S[CH:2]([CH3:1])[C:3]1=O
bonds: broken N4–H5; formed C1–H5, C2–C3
barrier: 37.9 ± 0.6 kcal/mol
reaction energy: -28.7 ± 0.6 kcal/mol

reactant: C[NH:2]C(=C=O)SC=[CH2:1]
product: C[N-:2]C(=C=O)/[S+]=C\[CH3:1]
bonds: broken N2–H3; formed C1–H3
barrier: 39.5 ± 0.6 kcal/mol
reaction energy: +36.3 ± 2.1 kcal/mol

reactant: C=[CH:1][S:2]C(=[C:3]=O)[NH:4]C
product: C/[N:4]=C1\[S:2][C:3]1=O.C=[CH2:1]
bonds: broken C1–S2, N4–H5; formed C1–H5, S2–C3
barrier: 58.6 ± 0.6 kcal/mol
reaction energy: +15.6 ± 0.6 kcal/mol

reactant: OOC1=[CH:1]CC[CH2:2]C=C1F
product: OOC1=C(F)C=[CH:2]CC[CH2:1]1
bonds: broken C2–H3; formed C1–H3
barrier: 36.9 ± 0.7 kcal/mol
reaction energy: +0.8 ± 0.7 kcal/mol

reactant: OOC1=C[CH2:1]CC[CH:2]=C1F
product: OOC1=C(F)[CH2:2]CC[CH:1]=C1
bonds: broken C1–H3; formed C2–H3
barrier: 39.1 ± 0.7 kcal/mol
reaction energy: +1.1 ± 0.7 kcal/mol

reactant: CC/C(=N/[NH2:3])[CH2:1][O:2]C
product: CCC(N=[NH:3])=[CH2:1].C[OH:2]
bonds: broken C1–O2, N3–H4; formed O2–H4
barrier: 47.9 ± 0.6 kcal/mol
reaction energy: +19.4 ± 0.6 kcal/mol

reactant: CC/C([CH2:1][O:2][CH3:3])=[N:4]/N
product: CCC(=[CH2:1])[NH:4]N.[O:2]=[CH2:3]
bonds: broken C1–O2, C3–H5; formed N4–H5
barrier: 61.5 ± 0.7 kcal/mol
reaction energy: +17.2 ± 0.6 kcal/mol

reactant: COC/C([CH2:1]C)=[N:2]\N
product: COC/C(=[CH:1]\C)[NH:2]N
bonds: broken C1–H3; formed N2–H3
barrier: 68.1 ± 0.6 kcal/mol
reaction energy: +9.7 ± 0.6 kcal/mol

reactant: COC/C([CH2:1]C)=[N:2]\N
product: COC/C(=[CH:1]/C)[NH:2]N
bonds: broken C1–H3; formed N2–H3
barrier: 73.1 ± 0.6 kcal/mol
reaction energy: +11.0 ± 0.6 kcal/mol